Isomers, calculated energies in kcal/mol (gas phase, no zero-point energy; best shapes found)

isomer,energy
CC1=C(C)C(=O)CN=CN1,0
CC1=C(C)C(=O)CNC=N1,3 ± 1
CC1=C(C)C(=O)C=NCN1,7 ± 1
C=C1C(C)=NCN1CC=O,13 ± 1
CC1=NCN2CC(=O)C12C,13 ± 1

---

isomer,energy
N=[NH+]/C=C(\[O-])C=O,0
O=CC(=O)C1NN1,8 ± 1
O=CC(O)=C1NN1,18 ± 1
O=C1[C@H]2NO[C@@H]1N2,31 ± 1
[O-]/C=C(/O)C1N=[NH+]1,51 ± 2

---

isomer,energy
C/C=C(/C)C=O,0
CC1=COC1C,24 ± 1
C[C@H]1O[C][C@H]1C,61 ± 1
C[C-]1[O+]=CC1C,70 ± 1

---

isomer,energy
CO/C(Br)=C(/Cl)CC=O,0
CO/C(Br)=C(Cl)\C=C\O,4 ± 1
CO[C@]1(Br)C(Cl)=C[C@@H]1O,9 ± 1
C=[O+][C-](Br)/C(Cl)=C\CO,54 ± 1